Computed activation energies (gas phase, electronic energies; ±0.6 kcal/mol)

reaction, barrier (kcal/mol)
CC1CCC(=S)C(=O)N1 -> CC1CCC(=S)C(O)=N1 | 43.2
CC1CCC(=S)C(=O)N1 -> CC1CC=C(S)C(=O)N1 | 57.8
CC1CCC(=S)C(=O)N1 -> C[C@@H]1CC[C@@]2(S)C(=O)N12 | 70.2
CC1CCC(=S)C(=O)N1 -> C=CCCC(=S)C(N)=O | 84.5
CC1CCC(=S)C(=O)N1 -> C/C=C/CC(=S)C(N)=O | 88.8
CC1CCC(=S)C(=O)N1 -> C/C=N\C(=O)C(=S)CC | 114.4